Computed barriers for different R in [R]CS(=O)(=O)Cl with methanethiolate (hydrogen transfer between molecules) (gas phase, no zero-point energy; relative to the pair in contact; products in contact; lowest routes found)

R = oxiranyl: C[S-].O=S(=O)(Cl)CC1CO1 → CS.O=S([O-])(Cl)=CC1CO1

barrier, reaction energy (kcal/mol)
- propynyl  0.6 ± 0.7  -9.6 ± 0.7
- mercapto  0.9 ± 0.6  -7.6 ± 0.6
- bromo  1.1 ± 0.6  -4.7 ± 0.6
- methoxycarbonyl  1.4 ± 0.8  -16.3 ± 0.8
- methylsulfonyl  1.4 ± 0.8  -13.4 ± 0.8
- 4-(trifluoromethyl)phenyl  1.7 ± 1.2  -9.2 ± 1.2
- methylsulfinyl  2.9 ± 0.7  -11.3 ± 0.7
- dimethylphosphino  4.0 ± 0.7  -1.9 ± 0.7
- fluoro  4.7 ± 0.6  0.9 ± 0.6
- allyl  5.9 ± 0.7  2.2 ± 0.7
- dimethylamino  8.3 ± 0.7  3.1 ± 0.7
- H  9.9 ± 0.5  -1.5 ± 0.5
- oxiranyl  10.2 ± 0.7  -3.9 ± 0.7
- hydroxymethyl  10.3 ± 0.6  4.8 ± 0.6
- benzyl  12.7 ± 1.0  -1.3 ± 1.0